Calculated relative energies of isomers, eV (gas phase, no zero-point energy; best shapes found; machine-learned potential, ±0.03 eV)

OCN(F)C1=CC=C(Cl)CS1  0.00
OCN(F)C1C=CC(Cl)=CS1  0.16
C=C(Cl)/C=C\C(=S)N(F)CO  0.71

O=C1CC(F)OCCO1  0.00
O=C(/C=C\F)OCCO  0.60
OC1(/C=C\F)OCCO1  0.98
OCCOC(O)=C=CF  2.41